Calculated reactions, lowest barriers found (electronic energies, gas phase; reactants and products apart; closed-shell steps only)

Reactions of C=NOC(P)SCC

| product | reaction energy (kcal/mol) | barrier (kcal/mol) | kind |
|---|---|---|---|
| CCSC=P.CN=O | 22.8 ± 0.6 | 48.4 ± 0.6 |  |
| C=NO.CCSC=P | 9.9 ± 0.6 | 49.2 ± 0.6 |  |

Reactions of C[C@H]1CO[C@@H](CO)NN1

| product | reaction energy (kcal/mol) | barrier (kcal/mol) | kind |
|---|---|---|---|
| CC(CO)N/N=C/CO | 5.0 ± 0.6 | 63.7 ± 0.6 |  |
| CC(N)COC(=N)CO | -21.8 ± 0.6 | 69.4 ± 2.1 |  |
| CC1CO[C-](CO)N[NH2+]1 | 70.5 ± 0.6 | 74.0 ± 0.6 | hydrogen shift |
| C[C@H]1[CH-]O[C@@H](CO)N[NH2+]1 | 72.8 ± 0.6 | 79.1 ± 0.6 | hydrogen shift |
| C=C1NNC(C)CO1.O | 11.9 ± 0.6 | 87.2 ± 0.6 | loss of water |
| C[C@@]1(N)CO[C@@H](CO)N1 | -25.3 ± 0.6 | 96.2 ± 0.6 |  |
| C=O.CC1COCNN1 | 23.0 ± 0.6 | 102.4 ± 0.6 | loss of formaldehyde |

Reactions of C#C/C(C)=N\O.CCC1=NC1Br

| product | reaction energy (kcal/mol) | barrier (kcal/mol) | kind |
|---|---|---|---|
| CC[C@]12[C@H](Br)N1C=C=C(C)N2O | -2.2 ± 0.8 | 32.1 ± 0.9 | [4+2] cycloaddition |
| C#CC(=C)N(O)[C@]1(CC)N[C@H]1Br | -9.5 ± 0.8 | 34.9 ± 0.8 | addition |

Reactions of C=CO/C=N\O

| product | reaction energy (kcal/mol) | barrier (kcal/mol) | kind |
|---|---|---|---|
| CC1OC=NO1 | -22.1 ± 0.4 | 40.4 ± 0.5 |  |
| C[C@H]1O[C@H]1N=O | 16.9 ± 0.4 | 48.5 ± 0.5 |  |
| O=CC/C=N\O | -17.9 ± 0.4 | 63.3 ± 0.5 | [1,3] shift of a group |
| C1=NOCCO1 | -12.3 ± 0.4 | 70.2 ± 0.4 |  |

Reactions of C=C1C=C(C)C1COC

| product | reaction energy (kcal/mol) | barrier (kcal/mol) | kind |
|---|---|---|---|
| C=C=C/C(C)=C/COC | 6.3 ± 0.4 | 41.7 ± 0.4 | ring opening |
| C=C1[C@H](COC)[C@@H]2C[C@H]12 | 10.8 ± 0.4 | 69.8 ± 2.0 |  |
| C=C1C=C(C)C1=C.CO | 15.0 ± 0.4 | 71.5 ± 0.4 | loss of methanol |
| COCC1=C(C)[C@H]2C[C@@H]12 | 19.4 ± 0.4 | 80.5 ± 2.0 |  |

Reactions of COC1=C(OC(=N)F)CCO1

| product | reaction energy (kcal/mol) | barrier (kcal/mol) | kind |
|---|---|---|---|
| COC(=O)C1(OC(=N)F)CC1 | -18.8 ± 0.8 | 45.4 ± 2.1 | [1,3] shift of a group |
| COC1OCCC1=O.N#CF | 19.1 ± 0.8 | 55.8 ± 0.8 |  |
| COC1=C(OC#N)CCO1.F | 21.0 ± 0.8 | 64.1 ± 0.8 | loss of hydrogen fluoride |